Loss of acetylene: 10 computed examples (electronic energies, gas phase; products apart; closed-shell steps only; ±3 kJ/mol)

barrier, reaction energy in kJ/mol
C=CC(OC)C(=C=O)CC | C#C.CC/C(C=O)=C/OC | 333 | +136
C=CC(C)C(C)(C)C(C)=S | C#C.CCC(C)(C)C(C)=S | 488 | +154
C=CC(C)=C=CN | C#C.CC#CCN | 320 | +184
C=CC/N=N\P1CCC(F)=N1 | C#C.C=NNP1CCC(F)=N1 | 278 | +103
C=CC/C(=C\N)C(C)OC | C#C.C=C(CN)C(C)OC | 342 | +193
C#CC(C)(F)C1CC1 | C#C.C=C(F)C1CC1 | 417 | +109
C=CCN=C=C(F)N=C | C#C.C=N/C=C(/F)N=C | 255 | +105
C=COC(=O)C#CCl | C#C.O=C(O)C#CCl | 255 | +123
C=CCC(=N)OCS | C#C.C=C(N)OCS | 331 | +213
C#CC(C)(OC)C(C)(C)F | C#C.C=C(OC)C(C)(C)F | 351 | +91